Partners for O=C(F)CC1CC1: lowest computed barriers found (electronic energies, gas phase; relative to separate molecules; closed-shell steps only; ±0.8 kcal/mol)

- formaldehyde oxide → FC1(CC2CC2)OCOO1 (barrier -4.7 kcal/mol, reaction energy -46.0 kcal/mol)
- vinyl alcohol → O=CCC(O)(F)CC1CC1 (barrier 20.3 kcal/mol, reaction energy -16.1 kcal/mol)
- phosphaethene → CPO/C(F)=C/C1CC1 (barrier 28.8 kcal/mol, reaction energy -10.8 kcal/mol)
- pyrrole → F[C@@]1(CC2CC2)O[C@H]2C=C[C@@H]1N2 (barrier 37.8 kcal/mol, reaction energy +22.9 kcal/mol)
- 2-methoxybutadiene → C=CC(C)(OC)O/C(F)=C\C1CC1 (barrier 42.0 kcal/mol, reaction energy +10.7 kcal/mol)
- N,N-dimethylvinylamine → C[NH+](C)[CH-]CC1(CC(=O)F)CC1 (barrier 71.5 kcal/mol, reaction energy +32.1 kcal/mol)